Computed reactions and their energies (gas phase, electronic energies; products apart; ±0.6 kcal/mol)

Start: CC1(Cl)CNCC1=S

| product | reaction energy (kcal/mol) | kind |
|---|---|---|
| C=C1CNCC1=S.Cl | 18.6 | loss of hydrogen chloride |
| C[C@@H]1C(=S)CN[C@@H]1Cl | -4.5 |  |
| CC1=CNCC1=S.Cl | 2.2 | loss of hydrogen chloride |
| C=NC/C(S)=C(\C)Cl | 18.0 |  |
| CC1(Cl)CNC=C1S | -2.6 | [1,3] hydrogen shift |
| C[C@@]1(Cl)CN2C[C@]21S | 32.3 |  |